Easiest reactions found, calculated (gas phase, no zero-point energy; products apart; closed-shell steps only)

# C[Si](C)(C)C=N
→ [CH]N[Si](C)(C)C: activation energy 34 ± 1 kcal/mol   ΔE +22 ± 1 kcal/mol
→ C[SiH](C)C.[C-]#[NH+]: activation energy 61 ± 1 kcal/mol   ΔE +26 ± 1 kcal/mol
→ CC1N[Si]1(C)C: activation energy 81 ± 1 kcal/mol   ΔE +9 ± 1 kcal/mol
→ C.C[Si]1(C)C=N1: activation energy 85 ± 1 kcal/mol   ΔE +30 ± 1 kcal/mol
# N=CC(=O)O
→ OC1(O)C=N1: activation energy 65 ± 1 kcal/mol   ΔE +45 ± 1 kcal/mol
→ C#N.O.[C-]#[O+]: activation energy 67 ± 1 kcal/mol   ΔE +20 ± 1 kcal/mol
→ N=C=C(O)O: activation energy 77 ± 1 kcal/mol   ΔE +45 ± 1 kcal/mol
→ C=N.O=C=O: activation energy 79 ± 1 kcal/mol   ΔE -4 ± 1 kcal/mol
→ C#N.O=CO: activation energy 104 ± 2 kcal/mol   ΔE +11 ± 1 kcal/mol
# N=CC=O
→ OC1C=N1: activation energy 60 ± 2 kcal/mol   ΔE +28 ± 1 kcal/mol
→ [C-]#[O+].[CH]N: activation energy 61 ± 1 kcal/mol   ΔE +38 ± 1 kcal/mol
→ N1[C@@H]2O[C@H]12: activation energy 71 ± 1 kcal/mol   ΔE +66 ± 1 kcal/mol
→ N=C=CO: activation energy 74 ± 1 kcal/mol   ΔE +22 ± 1 kcal/mol
→ N=C=C=O.[H][H]: activation energy 88 ± 1 kcal/mol   ΔE +60 ± 1 kcal/mol
→ N#CC=O.[H][H]: activation energy 106 ± 1 kcal/mol   ΔE +24 ± 1 kcal/mol
# N=CC(F)F
→ NC=C(F)F: activation energy 74 ± 1 kcal/mol   ΔE +7 ± 1 kcal/mol
→ F.FC1C=N1: activation energy 80 ± 1 kcal/mol   ΔE +37 ± 1 kcal/mol
→ F/C=C/NF: activation energy 89 ± 1 kcal/mol   ΔE +57 ± 1 kcal/mol
→ F.N=C=CF: activation energy 90 ± 1 kcal/mol   ΔE +34 ± 1 kcal/mol
→ N=C(F)CF: activation energy 109 ± 1 kcal/mol   ΔE -4 ± 1 kcal/mol
# N=CC1CC1
→ C1=CNCC1: activation energy 59 ± 2 kcal/mol   ΔE -13 ± 1 kcal/mol
→ CCC=C=N: activation energy 64 ± 2 kcal/mol   ΔE 0 ± 1 kcal/mol
→ C=CCC=N: activation energy 65 ± 2 kcal/mol   ΔE -4 ± 1 kcal/mol
→ C/C=C/C=N: activation energy 65 ± 2 kcal/mol   ΔE -10 ± 1 kcal/mol
→ C=C/C=C\N: activation energy 70 ± 2 kcal/mol   ΔE -7 ± 1 kcal/mol
→ C=C(C)C=N: activation energy 73 ± 2 kcal/mol   ΔE -10 ± 1 kcal/mol
→ C#N.C1CC1: activation energy 98 ± 1 kcal/mol   ΔE +12 ± 1 kcal/mol
→ N#CC1CC1.[H][H]: activation energy 103 ± 2 kcal/mol   ΔE +16 ± 1 kcal/mol
# N=CC1CCC1
→ C1C[C@@H]2N[C@@H]2C1: activation energy 68 ± 2 kcal/mol   ΔE -7 ± 1 kcal/mol
→ C=C.C=CC=N: activation energy 69 ± 2 kcal/mol   ΔE +20 ± 1 kcal/mol
→ C=C(C=N)CC: activation energy 79 ± 2 kcal/mol   ΔE -9 ± 1 kcal/mol
→ NC=C1CCC1: activation energy 93 ± 1 kcal/mol   ΔE +3 ± 1 kcal/mol